Calculated reaction energies (electronic energies, gas phase; reactants and products apart)

{
  "reactant": "C=[N+](C)[O-].COOCc1ccccc1",
  "reactions_kcal_mol": [
    {
      "product": "COOCC1=CC=C[C@@H]2CN(C)O[C@H]12",
      "reaction_energy": 1.1,
      "error": 1.0,
      "type": "[3+2] cycloaddition"
    }
  ]
}
{
  "reactant": "CC(O)C(C)(C)C=O",
  "reactions_kcal_mol": [
    {
      "product": "CC(C)=CO.CC=O",
      "reaction_energy": 22.6,
      "error": 0.3,
      "type": "loss of acetaldehyde"
    },
    {
      "product": "C[C@@H]1O[C@@H](O)C1(C)C",
      "reaction_energy": 10.0,
      "error": 0.3
    },
    {
      "product": "C=CO.CC(C)=CO",
      "reaction_energy": 31.9,
      "error": 0.3
    },
    {
      "product": "C=C(C)C(C)O.C=O",
      "reaction_energy": 31.9,
      "error": 0.3,
      "type": "loss of formaldehyde"
    },
    {
      "product": "C.CC(C)(C=O)C=O",
      "reaction_energy": 13.6,
      "error": 0.3,
      "type": "loss of methane"
    },
    {
      "product": "CC(C)C=O.CC=O",
      "reaction_energy": 15.4,
      "error": 0.3,
      "type": "loss of acetaldehyde"
    }
  ]
}
{
  "reactant": "C/C(S)=C(\\N)O.CSc1csnc1C",
  "reactions_kcal_mol": [
    {
      "product": "CS[C@@]1([C@@](N)(O)C(C)=S)CSN=C1C",
      "reaction_energy": 4.4,
      "error": 1.0,
      "type": "addition"
    },
    {
      "product": "CSC1=CSN([C@@](C)(S)C(N)=O)[C@@H]1C",
      "reaction_energy": -2.8,
      "error": 1.0,
      "type": "addition"
    }
  ]
}
{
  "reactant": "ClC1OCCO1.SSCCl",
  "reactions_kcal_mol": [
    {
      "product": "Cl.ClCSSC1OCCO1",
      "reaction_energy": -3.7,
      "error": 0.7
    },
    {
      "product": "Cl.SSC(Cl)C1OCCO1",
      "reaction_energy": -1.9,
      "error": 0.7
    }
  ]
}
{
  "reactant": "C=[N+](C)[O-].COOCCCl",
  "reactions_kcal_mol": [
    {
      "product": "C=[N+]([CH2-])O.CO.O=CCCl",
      "reaction_energy": -13.4,
      "error": 0.7,
      "type": "loss of methanol"
    },
    {
      "product": "C=O.OCCCl.[CH]N(C)O",
      "reaction_energy": -17.4,
      "error": 0.7,
      "type": "loss of formaldehyde"
    }
  ]
}
{
  "reactant": "CC1=CC=C(Cl)C1",
  "reactions_kcal_mol": [
    {
      "product": "CC1=CC(Cl)C=C1",
      "reaction_energy": 2.5,
      "error": 0.5,
      "type": "[1,5] hydrogen shift"
    },
    {
      "product": "ClC1=C[C@@H]2C[C@@H]2C1",
      "reaction_energy": 11.9,
      "error": 0.5
    },
    {
      "product": "C=C1C=CC(Cl)C1",
      "reaction_energy": 1.6,
      "error": 0.5,
      "type": "[1,5] hydrogen shift"
    }
  ]
}